Easiest reactions found, calculated (gas phase, no zero-point energy; reactants and products apart; ±0.6 kcal/mol)

{
 "reactant": "O=c1[nH]cco1.S=CCC1CN1",
 "reactions_kcal_mol": [
  {
   "product": "O=C1N=C[C@@H](SCC[C@H]2CN2)O1",
   "barrier": 31.7,
   "reaction_energy": -17.4,
   "type": "addition"
  }
 ]
}

---

{
 "reactant": "CC=C=C=CCC(C)(Cl)NO",
 "reactions_kcal_mol": [
  {
   "product": "CC=C=C=CC/C(C)=N/O.Cl",
   "barrier": 31.2,
   "reaction_energy": 6.2,
   "type": "loss of hydrogen chloride"
  },
  {
   "product": "C=C(Cl)NO.C=CC=C=CC",
   "barrier": 65.5,
   "reaction_energy": 21.1
  },
  {
   "product": "CC=C=C[C@@H]1C[C@@](C)(Cl)NO1",
   "barrier": 81.8,
   "reaction_energy": -15.0
  }
 ]
}

---

{
 "reactant": "NNC(N)(S)CO",
 "reactions_kcal_mol": [
  {
   "product": "N[NH2+]C(N)([S-])CO",
   "barrier": 25.9,
   "reaction_energy": 6.5,
   "type": "[1,3] hydrogen shift"
  },
  {
   "product": "NNC([NH3+])([S-])CO",
   "barrier": 26.4,
   "reaction_energy": 9.2,
   "type": "[1,3] hydrogen shift"
  },
  {
   "product": "N/N=C(/N)CO.S",
   "barrier": 57.1,
   "reaction_energy": 6.7,
   "type": "loss of hydrogen sulfide"
  },
  {
   "product": "N=C(S)CO.NN",
   "barrier": 59.0,
   "reaction_energy": 18.0
  }
 ]
}